Calculated reactions (electronic energies, gas phase; closed-shell steps only)

Start: N[C@@H]1CC[C@@H](C2CCC2)C1
→ C=C.C=C[C@@H]1CC[C@@H](N)C1: barrier 67.8 ± 2.1 kcal/mol  (retro-[2+2] cycloaddition)
→ C1=CC(C2CCC2)CC1.N: barrier 73.1 ± 0.7 kcal/mol  (loss of ammonia)
→ C=C(CC)[C@@H]1CC[C@@H](N)C1: barrier 78.4 ± 2.1 kcal/mol
→ CCC(CC=N)C1CCC1: barrier 99.7 ± 0.7 kcal/mol

Start: FC[C@@H]1CC[C@H]([C@H]2CO2)C1
→ CC(=O)[C@H]1CC[C@@H](CF)C1: barrier 61.2 ± 2.1 kcal/mol
→ OC/C=C1\CCC(CF)C1: barrier 62.5 ± 0.7 kcal/mol
→ C=C1CC[C@H]([C@H]2CO2)C1.F: barrier 63.3 ± 0.7 kcal/mol  (loss of hydrogen fluoride)

Start: COc1ccc(C2CCCC2)cc1
→ C=[O+][C-]1C=CC(C2CCCC2)=CC1: barrier 87.7 ± 2.1 kcal/mol  ([1,4] hydrogen shift)

Start: OB(O)C1CCCC1
→ C1=CCCC1.OBO: barrier 61.7 ± 0.6 kcal/mol
→ C1CCCC1.O=BO: barrier 65.7 ± 0.6 kcal/mol
→ C1=CCCC1.O=BO.[H][H]: barrier 84.6 ± 0.6 kcal/mol
→ C=CCCC.O=BO: barrier 91.3 ± 0.6 kcal/mol
→ CCCCC1OB1O: barrier 94.9 ± 0.6 kcal/mol
→ OB(O)C1CC=CC1.[H][H]: barrier 102.0 ± 0.6 kcal/mol  (loss of hydrogen)

Start: C1CCC(C2CCC2)C1
→ C=C(CC)C1CCCC1: barrier 78.1 ± 2.0 kcal/mol

Start: C[Si](C)(C)[C@@H]1CC[C@H](CO)C1
→ C=C1CCC([Si](C)(C)C)C1.O: barrier 74.1 ± 0.8 kcal/mol  (loss of water)
→ C=O.C[Si](C)(C)C1CCCC1: barrier 93.2 ± 0.8 kcal/mol  (loss of formaldehyde)

Start: CSC1CCCC1
→ C1=CCCC1.CS: barrier 69.6 ± 2.1 kcal/mol  (loss of methanethiol)

Start: NC(=O)[C@@H]1CC[C@@H](CCO)C1
→ N=C(O)[C@@H]1CC[C@@H](CCO)C1: barrier 45.5 ± 0.8 kcal/mol  ([1,3] hydrogen shift)
→ C=C[C@@H]1CC[C@@H](C(N)=O)C1.O: barrier 71.0 ± 0.8 kcal/mol  (loss of water)
→ C=CC(C/C=C(/N)O)CCO: barrier 77.9 ± 0.8 kcal/mol
→ N=C=O.OCCC1CCCC1: barrier 86.5 ± 0.8 kcal/mol  (loss of isocyanic acid)

Start: FC(F)C1CCCC1
→ F.FC=C1CCCC1: barrier 68.8 ± 0.6 kcal/mol  (loss of hydrogen fluoride)
→ FCC1(F)CCCC1: barrier 93.2 ± 0.6 kcal/mol
→ F[C@@H]1CCCC[C@H]1F: barrier 96.2 ± 0.6 kcal/mol
→ F.F[C@H]1[C@@H]2CC[C@H]1C2: barrier 99.4 ± 0.6 kcal/mol  (loss of hydrogen fluoride)
→ F/C=C/CCCCF: barrier 103.7 ± 0.6 kcal/mol

Start: CS(=O)(=O)[C@@H]1CC[C@H](N)C1
→ CS1(=O)(O)NC2CCC1C2: barrier 54.5 ± 0.8 kcal/mol

Start: CC(C)[C@@H]1CC[C@@H](C2CC2)C1
→ C=C(C)[C@@H]1CC[C@@H](C(C)C)C1: barrier 72.0 ± 2.0 kcal/mol

Start: CS[C@@H]1CC[C@@H](NC(C)=O)C1
→ CC(=N)O.CSC1CC=CC1: barrier 60.6 ± 0.8 kcal/mol
→ CC(N)=O.CSC1CC=CC1: barrier 81.7 ± 0.8 kcal/mol
→ C.CS[C@@H]1CC[C@@H](N=C=O)C1: barrier 85.4 ± 0.8 kcal/mol  (loss of methane)
→ CCC(C/C=N/C(C)=O)SC: barrier 92.8 ± 0.8 kcal/mol
→ CSC(C)CC/C=N\C(C)=O: barrier 93.1 ± 0.8 kcal/mol
→ CSC(CCC=N)CC(C)=O: barrier 95.6 ± 0.8 kcal/mol
→ CSC(C)CC/C=N/C(C)=O: barrier 97.4 ± 0.8 kcal/mol